Calculated barriers (electronic energies, gas phase; relative to separate molecules; closed-shell steps only; from a machine-learned potential)

C[C@@H](N)O[C@@H](O)C#N

| product | barrier (kcal/mol) | kind |
|---|---|---|
| CC(N)O.N#CC=O | 46.6 ± 0.6 |  |

CBC(Cl)C#CCC

| product | barrier (kcal/mol) | kind |
|---|---|---|
| CCC#CCB(C)Cl | 21.8 ± 0.6 |  |
| CBC=C=C=CC.Cl | 46.2 ± 0.6 | loss of hydrogen chloride |

CC[C@@H](C)O[C@H](C)CN

| product | barrier (kcal/mol) | kind |
|---|---|---|
| C=CCC.CC(O)CN | 71.1 ± 0.6 |  |
| CCC(C)O[C-](C)C[NH3+] | 73.0 ± 0.6 | [1,3] hydrogen shift |

CNC(=C=O)CC(C)S

| product | barrier (kcal/mol) | kind |
|---|---|---|
| C=N.CC(S)CC#CO | 63.7 ± 0.6 |  |
| CC=S.CNC(C)=C=O | 79.2 ± 2.1 |  |
| C.CNC(=C=O)CC=S | 90.8 ± 2.1 | loss of methane |

CC=C=CSC.NC(O)C(O)=S

| product | barrier (kcal/mol) | kind |
|---|---|---|
| C/C=C(\CSC)SC(=O)C(N)O | 26.1 ± 0.8 | addition |

C/C=C(/N)OCC(F)OC

| product | barrier (kcal/mol) | kind |
|---|---|---|
| CO[C@@H](F)C[C@H](C)C(N)=O | 52.0 ± 2.1 | [1,3] shift of a group |
| CCC(=N)OCC(F)OC | 58.6 ± 0.7 | [1,3] hydrogen shift |
| CC=C=N.COC(F)CO | 61.3 ± 0.7 |  |
| C/C=C(/N)OCC=O.CF | 80.8 ± 0.7 | loss of fluoromethane |
| C/C=C(/N)O/C=C/F.CO | 84.6 ± 0.7 | loss of methanol |
| C/C=C(/N)OC(F)COC | 92.9 ± 0.7 |  |

CC(=O)C1(OCCS)CCC1

| product | barrier (kcal/mol) | kind |
|---|---|---|
| C=S.COC1(C(C)=O)CCC1 | 86.0 ± 0.8 |  |
| C=C=O.SCCOC1CCC1 | 94.3 ± 0.8 | loss of ketene |

C=C(CC(O)OS)ON

| product | barrier (kcal/mol) | kind |
|---|---|---|
| C[C@@]1(ON)C[C@@H](O)OS1 | 37.0 ± 0.6 |  |
| C=C(C)ON.O=COS | 39.1 ± 0.6 |  |
| C=C(CC=O)ON.OS | 49.9 ± 0.6 |  |
| C[C@@]1(C[C@H](O)OS)NO1 | 75.2 ± 0.6 |  |

C#CC1(F)CC(C)(C)OCO1

| product | barrier (kcal/mol) | kind |
|---|---|---|
| C=C=C(F)CC(C)(C)OC=O | 50.9 ± 0.8 |  |
| CC1(C)CC(=C=CF)OCO1 | 55.5 ± 0.8 | [1,3] shift of a group |
| C#CC(F)(CC(=C)C)OCO | 67.8 ± 0.8 |  |
| C#CC(F)(C=C(C)C)OCO | 79.4 ± 0.8 |  |

C=C/C(C)=C\POC

| product | barrier (kcal/mol) | kind |
|---|---|---|
| C/C=C(C)\C=P\OC | 20.2 ± 0.6 | [1,5] hydrogen shift |

CC1=C(C)PNC1

| product | barrier (kcal/mol) | kind |
|---|---|---|
| C[C@@H]1P2NC[C@@]12C | 50.4 ± 2.1 |  |
| C/C=C(\C)CN=P | 78.0 ± 0.5 |  |
| CC1=[PH]=NCC1C | 82.5 ± 0.5 | [1,4] hydrogen shift |

Br/C=C1\CCO1.BrCC1NCS1

| product | barrier (kcal/mol) | kind |
|---|---|---|
| BrC[C@@H]1SCN1[C@]1(CBr)CCO1 | 46.0 ± 0.8 | addition |